Hydrogen transfer between molecules, calculated (gas phase, no zero-point energy; relative to the pair in contact; ±3 kJ/mol)

barrier in kJ/mol
C=[N+]([O-])[O-].O=C(F)CC(F)(F)F → C[N+](=O)[O-].[O-]/C(F)=C/C(F)(F)F: 56
C=[N+]([O-])[O-].N#CCc1ccncc1 → N#CC=C1C=C[N-]C=C1.[CH2-][N+](=O)O: 65
C=[N+]([O-])[O-].O=CCO → C[N+](=O)[O-].[O-]/C=C\O: 87
C=[N+]([O-])[O-].O=CCO → C=[N+]([O-])O.[O-]/C=C\O: 99